[1,3] shift of a group, calculated (gas phase, electronic energies; closed-shell steps only; ±0.6 kcal/mol)

(barrier, reaction energy; kcal/mol)
BC1([SiH3])C=CN=C1O → Bn1ccc([SiH3])c1O: 19.3, -26.9
NOC1(SN)CC=CO1 → NO[C@]1(SN)C[C@@H]1C=O: 43.1, 13.6
C=COPO → O=CCPO: 46.1, 3.0
CC=C=C(OCC)N(C)Br → C/C=C(\CC)C(=O)N(C)Br: 58.8, -43.0
CC(C)(N)/C=C\N[SiH3] → CC(C)(N)C([SiH3])C=N: 61.7, 13.3
C=C(O)OCF → O=C(O)CCF: 73.9, -31.9